Retro-[3+2] cycloaddition: 4 computed examples (gas phase, no zero-point energy; products apart; machine-learned potential, ±3 kJ/mol)

barrier, reaction energy in kJ/mol
COC1OCNS1>>C=[NH+][S-].COC=O  87  +52
C/N=C1\[C]NC(O)O1>>CN=C=C=N.O=CO  121  +64
CCOC1(C)OC(=N)ON1C>>CCO/C(C)=[N+](\C)[O-].N=C=O  89  +68
CC[C@@]1([C@@H](C)[SiH3])OCNS1>>C=[NH+][S-].CCC(=O)C(C)[SiH3]  123  +101